Computed reactions, easiest found (electronic energies, gas phase; products apart)

Reactions of FC1=CCCN1S
1. FC1=NCC=C1.S; barrier 168 ± 9 kJ/mol, reaction energy -32 ± 2 kJ/mol  (loss of hydrogen sulfide)
2. FC1=NCCC1S; barrier 168 ± 9 kJ/mol, reaction energy -96 ± 2 kJ/mol  ([1,3] shift of a group)
3. FC1=[N+](S)[CH-]CC1; barrier 281 ± 2 kJ/mol, reaction energy 155 ± 2 kJ/mol  (hydrogen shift)